Cycloaddition, calculated (gas phase, electronic energies; relative to separate molecules; ±4 kJ/mol)

(barrier, reaction energy; kJ/mol)
O=[O+][O-].SCc1ccccc1>>SC[C@]12C=CC=C[C@H]1OOO2  44  -102
O=[O+][O-].SCc1ccccc1>>SCC1=CC=C[C@H]2OOO[C@@H]12  50  -96
C=[N+](C)[O-].SCOc1ccccc1>>CN1C[C@H]2C=C(OCS)C=C[C@H]2O1  116  16
CN=[N+]=[N-].Nc1ccccc1>>CN1N=N[C@H]2C=C(N)C=C[C@H]21  143  23
O=[O+][O-].SCc1ccc(Cl)cc1>>SCC1=C[C@H]2OOO[C@@]2(Cl)C=C1  63  -109
C=[N+](C)[O-].SCOc1ccccc1>>CN1C[C@H]2C(OCS)=CC=C[C@H]2O1  99  -2
O=[O+][O-].SCc1ccc(Cl)cc1>>SCC1=CC=C(Cl)[C@H]2OOO[C@@H]12  61  -95
C#[N+][O-].FC(F)(F)c1ccc(CS)cc1>>FC(F)(F)C1=C[C@H]2ON=C[C@@]2(CS)C=C1  98  -49